Easiest reactions found, calculated (electronic energies, gas phase; products apart; closed-shell steps only; from a machine-learned potential)

C=C(C)/C=N\C=O

| product | barrier (kJ/mol) | reaction energy (kJ/mol) |
|---|---|---|
| CC(C)=CN=C=O | 125 ± 2 | -82 ± 2 |
| CC1=CNC(=O)C1 | 244 ± 9 | -121 ± 2 |
| C[C@@H]1C[C@H]1N=C=O | 251 ± 2 | -28 ± 2 |
| CC1=CC(O)N=C1 | 312 ± 2 | -23 ± 2 |
| C=C1C=NC(O)C1 | 319 ± 2 | -25 ± 2 |

---

CC[C@@]1(Br)O[C@H](C)[C@H]1C

| product | barrier (kJ/mol) | reaction energy (kJ/mol) |
|---|---|---|
| C/C=C/C.CCC(=O)Br | 231 ± 3 | +11 ± 3 |

---

C[Si](C)(C)c1ccccc1

| product | barrier (kJ/mol) | reaction energy (kJ/mol) |
|---|---|---|
| C=[Si](C)C.c1ccccc1 | 375 ± 3 | +224 ± 3 |
| C[Si](C)(C)C1C=C=CC=C1 | 376 ± 3 | +311 ± 3 |
| C[Si]1(C)CC12C=CCC=C2 | 385 ± 3 | +219 ± 3 |
| C[Si](C)(C)C1=C[C@@H]2[C@@H]3[C@H]1[C@H]23 | 423 ± 3 | +296 ± 3 |
| C[Si](C)(C)[C@@]12C=C[C@H]3[C@@H]1[C@H]32 | 425 ± 3 | +307 ± 3 |